Calculated reaction energies (gas phase, no zero-point energy; relative to separate molecules; products apart, ions in contact; closed-shell steps only)

reaction, reaction energy (kJ/mol)
C=C=C([C@@H](C)Cl)[C@H](C)N=C>>C/C=N/CCC#CC(C)Cl  -12 ± 3
C=C=C([C@@H](C)Cl)[C@H](C)N=C>>C=C1CN2[C@@H](C)[C@]12[C@@H](C)Cl  +7 ± 3
C=C=C([C@@H](C)Cl)[C@H](C)N=C>>C#N.C=C/C(=C/C)C(C)Cl  -38 ± 3
C=C=C([C@@H](C)Cl)[C@H](C)N=C>>C=CCl.C=NC(C)C#CC  +110 ± 3
C=C=C([C@@H](C)Cl)[C@H](C)N=C>>C=C/C(=C(\C)N=C)C(C)Cl  -56 ± 3
C=C=C([C@@H](C)Cl)[C@H](C)N=C>>C=C=C1[C@H](C)NC[C@]1(C)Cl  -72 ± 3
C=C=C([C@@H](C)Cl)[C@H](C)N=C>>C=N[C@@H](C)C1=CCC[C@H]1Cl  -124 ± 3
C=C[C@]1(C=O)OCO[C@H]1C>>C=C/C(=C/O)C(C)OC=O  -61 ± 2
C=C[C@]1(C=O)OCO[C@H]1C>>C=COCO/C(C=O)=C/C  +69 ± 2
C=C[C@]1(C=O)OCO[C@H]1C>>C#C.CC1OCO/C1=C/O  +208 ± 2
C=C[C@]1(C=O)OCO[C@H]1C>>C=C/C(C=O)=C(\C)OCO  +17 ± 2
C=C[C@]1(C=O)OCO[C@H]1C>>C=CC(C=C)(C=O)OCO  +65 ± 2
C=C[C@]1(C=O)OCO[C@H]1C>>C=C=C(C=O)C(C)OCO  +56 ± 2
C=C(NC)[C@H](C)C[C@@H](C)Cl>>C/N=C(/C)[C@H](C)C[C@@H](C)Cl  +6 ± 3
C=C(NC)[C@H](C)C[C@@H](C)Cl>>CN[C@@]1(C)C[C@@H]1C[C@@H](C)Cl  +57 ± 3
C/C(CCl)=C1/NCCC1C>>C=C(C)C1=[NH+]CCC1C.[Cl-]  +19 ± 3
C/C(CCl)=C1/NCCC1C>>C[C@H]1CCN2[C@@H]1[C@@]2(C)CCl  +79 ± 3
CO[C@H]1N[C@]1(C)Cl>>CO/C=[NH+]/[C-](C)Cl  +122 ± 2
CO[C@H]1N[C@]1(C)Cl>>COC1N=C1C.Cl  +85 ± 2
CO[C@H]1N[C@]1(C)Cl>>CC1(Cl)C=N1.CO  +113 ± 2
CO[C@H]1N[C@]1(C)Cl>>C=C(Cl)C(N)OC  -40 ± 2
C=CC/C(=N\O)c1ccncc1>>C=CCC(N=O)c1ccncc1  +81 ± 4
C=CCOC=N.CS/C(F)=C\O>>C=CCO[C@H](N)[C@@](F)(C=O)SC  -81 ± 4
C=CCOC=N.CS/C(F)=C\O>>CS[C@H](F)[C@H](O)C/C=C/OC=N  -111 ± 4
C=CCOC=N.CS/C(F)=C\O>>C=CCO/C=N/[C@H](O)[C@H](F)SC  -91 ± 4
SC1=CC(Br)=C=CC1>>C#C/C(Br)=C\C(=C)S  -18 ± 2
SC1=CC(Br)=C=CC1>>SC1C=C(Br)C#CC1  +71 ± 2